Calculated reactions and barriers (gas phase, no zero-point energy; products apart; machine-learned potential, ±3 kJ/mol)

C=[C:1]([F:2])[O:3][CH:4](OC(C)(C)Cl)[NH2:5] → C=[C:1]=[O:3].CC(C)(Cl)O[CH:4]=[NH:5].[FH:2] (fragmentation): broken C1-F2, O3-C4, N5-H6; formed F2-H6; reaction energy 82 kJ/mol, barrier 108 kJ/mol

C=C(F)[O:1][CH:2](OC(C)(C)Cl)[NH2:3] → C=C(F)[OH:1].CC(C)(Cl)O[CH:2]=[NH:3] (fragmentation): broken O1-C2, N3-H4; formed O1-H4; reaction energy 54 kJ/mol, barrier 121 kJ/mol

C=C(F)OC(N)O[C:1](C)([CH3:2])[Cl:3] → C=C(F)OC(N)O[C:1](C)=[CH2:2].[ClH:3] (loss of hydrogen chloride): broken C1-Cl3, C2-H4; formed Cl3-H4; reaction energy 83 kJ/mol, barrier 156 kJ/mol

C[C:4](C)(O[CH:3](N)[O:2]C(F)=[CH2:1])[Cl:5] → C[C:4](C)(O[CH:3](N)[Cl:5])[CH2:1]C(F)=[O:2] (rearrangement): broken O2-C3, C4-Cl5; formed C1-C4, C3-Cl5; reaction energy -101 kJ/mol, barrier 219 kJ/mol